Calculated relative energies of isomers, kcal/mol (electronic energies, gas phase; best shapes found)

CSC(/C=N\N)=C/C(C)=O < CSC(/C=N\N)=C\C(C)=O < CS/C(=C/N=N)CC(C)=O < CSC1=C[C@@H](C)O[C@@H]1N=N < C=C(O)C/C(=C\N=N)SC < C=C(/C=[N+](/[NH-])C(C)=O)SC
0.0, 2.6 ± 0.7, 4.2 ± 0.7, 8.7 ± 0.7, 14.2 ± 0.7, 25.8 ± 0.7

---

CC(=S)O[C@H](Cl)[C@@H](C)F < CC(=S)[C@](C)(F)[C@H](O)Cl < C[C@@]1(S)O[C@H](Cl)[C@@]1(C)F
0.0, 0.7 ± 0.6, 10.3 ± 0.6

---

O=C(O)CC1CCCO1 < O=C(O)C/C=C/CCO < OCC[C@@H]1C=C[C@H](O)O1
0.0, 10.7 ± 0.4, 28.4 ± 0.4

---

CC(=O)[Si](C)(C)C < C=C(O)[Si](C)(C)C < CC1(O)C[Si]1(C)C < CC(C)=[O+][Si-](C)C
0.0, 5.6 ± 0.5, 29.6 ± 0.5, 38.7 ± 2.1

---

CCC(=O)CNC(C)=O < CCC1(O)CN=C(C)O1 < CCC(=O)C/N=C(\C)O < C/C=C1/CNC(C)(O)O1 < C=C1NCC(O)(CC)O1
0.0, 7.8 ± 0.6, 14.8 ± 0.6, 21.9 ± 0.6, 22.3 ± 0.6

---

C[C@@H]1CO[C@@]2(C)CS[C@@H]1[C@H]2C < CS[C@@H]1C(C)=C(C)OC[C@H]1C < C=C=C(C)[C@@H](SC)[C@H](C)CO
0.0, 10.2 ± 0.8, 44.2 ± 0.8

---

N=C1C=CCC1 < N=C1CC=CC1 < C/C=C\CC#N < C=CCCC#N < C[C@@H]1C[C@H]1C#N < C=C1CCC1=N < [C-]#[N+]C/C=C\C < C=CCC=C=N < C=C=NCC=C < C=CC1CC1=N < C=CCC1C=N1
0.0, 4.0 ± 0.4, 4.2 ± 0.4, 4.3 ± 0.4, 7.9 ± 0.4, 25.0 ± 0.4, 27.4 ± 0.4, 31.6 ± 0.4, 36.2 ± 0.4, 42.6 ± 0.4, 48.9 ± 0.4

---

CC(CN)C1=C[SiH2]1 < C/C=C1/[SiH2]C1CN < C[C@@H]1CN[C@H]2[SiH2][C@H]12
0.0, 4.5 ± 0.5, 22.2 ± 0.5

---

S=C1C=C=CC1 < SC1=CCC#C1 < SC1C#CC=C1 < SC1=C=C=CC1
0.0, 27.3 ± 2.1, 30.1 ± 2.1, 37.5 ± 2.0

---

OCNC=S < C1NCSO1 < C=NCOS < O=S1CNC1 < C=NC[SH]=O
0.0, 21.2 ± 0.4, 38.0 ± 0.4, 39.9 ± 0.4, 41.4 ± 0.4